Computed barriers for different R in [R]NC(=S)NS(C)(=O)=O ([1,3] hydrogen shift) (electronic energies, gas phase; closed-shell steps only; lowest routes found; from a machine-learned potential, ±3 kJ/mol)

R = fluoro: CS(=O)(=O)NC(=S)NF → CS(=O)(=O)[NH2+]/C([S-])=N/F

barrier, reaction energy (kJ/mol)
- fluoro  200  121
- 2-oxopropyl  231  156
- methoxycarbonyl  247  172
- propargyl  227  167
- H  238  173